Computed reactions, easiest found (electronic energies, gas phase; products apart; closed-shell steps only)

reaction, barrier, reaction energy (kcal/mol)
C=C(S)C(=S)NC>>CNC1=C(S)CS1,35.4 ± 0.5,14.6 ± 0.5
C=C(S)C(=S)NC>>C=C(S)/C(S)=N\C,42.9 ± 0.5,16.1 ± 0.5
C=C(S)C(=S)NC>>C/N=C(\S)C(C)=S,47.1 ± 0.5,5.9 ± 0.5
C=C(S)C(=S)NC>>CN/C(S)=C1\CS1,49.1 ± 2.1,26.5 ± 0.5
C=C(S)C(=S)NC>>CNC1(S)CC1=S,50.9 ± 0.5,37.5 ± 0.5
C=C(S)C(=S)NC>>CNC(=S)C(C)=S,55.4 ± 0.5,-5.4 ± 0.5
C=C(S)C(=S)NC>>C/N=C1\SCC1S,85.2 ± 2.1,7.3 ± 0.5
C#CB1CCC(N)=CS1>>C#CB1CCC(=N)CS1,61.1 ± 0.6,-0.9 ± 0.6
C#CB1CCC(N)=CS1>>C#CB1CCC([NH3+])=[C-]S1,68.8 ± 0.7,62.1 ± 0.6
C#CB1CCC(N)=CS1>>C#CB1CC=C([NH3+])[CH-]S1,76.0 ± 0.6,58.7 ± 0.6
CC(F)C(=C=C=C=O)[SiH2]O>>CC(F)C#CC=C=O.O=[SiH2],40.3 ± 0.7,46.6 ± 0.7
CC(F)C(=C=C=C=O)[SiH2]O>>CC(F)/C(C#CC=O)=[SiH]\O,43.7 ± 0.7,12.4 ± 0.7
CC(F)C(=C=C=C=O)[SiH2]O>>C[C@@]1(F)C(=C=C=O)[C@H]1[SiH2]O,69.5 ± 0.7,18.6 ± 0.7